[4+2] cycloaddition, calculated (gas phase, electronic energies; relative to separate molecules)

(barrier; kcal/mol)
- C=P.COC(=O)OCc1ccc(C)cc1 → COC(=O)OCC1=C[C@H]2PC[C@@H]1C=C2C: 16.2 ± 1.1
- C=CC(=C)C.COC(=O)OC → COC1(OC)CC(C)=CCO1: 48.3 ± 0.4
- C=P.COC(=O)OCc1ccc(F)cc1 → COC(=O)OCC1=C[C@H]2CP[C@@H]1C=C2F: 20.5 ± 1.1
- C#CCOC(=O)OC.c1ccoc1 → COC(=O)OCC1=C[C@H]2C=C[C@@H]1O2: 25.7 ± 0.5
- C1=CCC=C1.COC(=O)OCSC → CO[C@]1(OCSC)O[C@@H]2C=C[C@H]1C2: 40.7 ± 0.9
- COC(=O)OCCO.c1c[nH]cn1 → CO[C@]1(OCCO)O[C@H]2C=N[C@@H]1N2: 52.6 ± 0.9